Computed reactions and barriers (gas phase, electronic energies; closed-shell steps only; from a machine-learned potential, ±3 kJ/mol)

reactant: CS[C@:1]1(C)CC[C@@H:2]1[NH:3]S
product: CS[CH:1](C)CC/[CH:2]=[N:3]/S
bonds: broken C1–C2, N3–H4; formed C1–H4
barrier: 367 kJ/mol
reaction energy: -29 kJ/mol